Ring closure (ring of 6), calculated (gas phase, no zero-point energy; closed-shell steps only; machine-learned potential)

reaction energy, barrier in kcal/mol
CCC(=O)C=C=C=C=O | CCc1cc#cc(=O)o1 | +17.8 ± 0.4 | 23.4 ± 0.4
C=C/C=C\N=C(\C)N(S)CO | CC1(N(S)CO)CC=CC=N1 | -16.0 ± 0.8 | 33.5 ± 0.8
C=NC#CC(=O)C#N | N#CC1=C=C=NCO1 | +35.7 ± 0.6 | 49.3 ± 0.6
C=CC(=C=CN)OC | COC1=CC[NH2+]C=[C-]1 | +37.8 ± 0.6 | 56.1 ± 0.6